Loss of methanethiol: 10 computed examples (gas phase, no zero-point energy; products apart; closed-shell steps only)

(reaction energy; kcal/mol)
C=C([C@@H](F)[C@@H](C)F)[C@@H](N)SC | C=C(C=N)[C@@H](F)[C@@H](C)F.CS | 18.8 ± 0.8
CSC(C)NC(N)N | C=CNC(N)N.CS | 20.9 ± 0.6
CSC(C)(O)CNN | CC(=O)CNN.CS | 11.7 ± 0.6
C=CO[C@@H](C)[C@H](O)SC | C=COC(C)C=O.CS | 14.4 ± 0.6
CSC(C)(O)CNN | C/C(O)=C/NN.CS | 19.4 ± 0.6
FCBCS | B=CF.CS | 59.2 ± 0.3
CSC(C)NC(N)N | C/C=N/C(N)N.CS | 17.4 ± 0.6
CSCC(C)(C)C(N)CN[SiH3] | CC1(C)CN([SiH3])CC1N.CS | 9.7 ± 0.8
CC(O)(C=C=C=O)CS | CC(=O)C=C=C=O.CS | 13.4 ± 0.6
CCON(C)C(C)(CC)CS | C=C(CC)N(C)OCC.CS | 21.4 ± 0.8